[1,3] hydrogen shift, calculated reaction energy and barrier (gas phase, no zero-point energy; closed-shell steps only; machine-learned potential, ±0.6 kcal/mol)

(reaction energy, barrier; kcal/mol)
- CC(=O)C(=C=O)CC(C)(C)C → CC(=O)/C(C=O)=C/C(C)(C)C: 10.6, 70.3
- CN(C)CC=C=O → C[NH+](C)CC#C[O-]: 37.4, 50.1
- C#CCC(=O)C(=O)C1CCC1 → C#C/C=C(\O)C(=O)C1CCC1: -2.2, 69.8
- CSC(=O)C(=O)CC(C)=O → C=C(O)CC(=O)C(=O)SC: 11.3, 70.1
- NC(=O)C(=O)Cc1ccccc1 → N=C(O)C(=O)Cc1ccccc1: 13.9, 50.4
- O=C(S)C(=O)C1CCC1 → O=C(S)C(O)=C1CCC1: 5.0, 75.0